Loss of ethane: 8 computed examples (gas phase, electronic energies; products apart; closed-shell steps only)

(reaction energy, barrier; kcal/mol)
CCC(C)(C)/C(N)=N\O | CC.CC(C)=C(N)N=O | 30.4 ± 0.7 | 76.3 ± 0.6
COCC[O+](C)[BH-](C)C | CBOCCOC.CC | -32.3 ± 0.6 | 77.5 ± 0.6
CCC(C)(S)CP(F)CN | CC.CC(=S)CP(F)CN | 17.1 ± 0.7 | 78.5 ± 0.7
CCC(=O)COP | CC.O=C1COP1 | 20.5 ± 0.5 | 88.0 ± 0.5
CCC(=O)COP | CC.O=C=COP | 39.4 ± 0.5 | 88.2 ± 0.5
CCCNCC1CN1 | C=NCC1CN1.CC | 19.1 ± 0.6 | 88.4 ± 2.1
CCC(C)(C)NPC | CC.CPN=C(C)C | 15.4 ± 0.6 | 97.8 ± 0.6
CCC(C)NSCN(C)N | C/C=N\SCN(C)N.CC | 15.4 ± 0.7 | 103.5 ± 0.7